Lowest calculated barriers found (gas phase, no zero-point energy; products apart; closed-shell steps only)

# C/C(=C/F)C1CCC1
→ C=C(CC)/C(C)=C\F: ΔE = -34 ± 2 kJ/mol, barrier 337 ± 9 kJ/mol
# C/C(=C\B(O)O)C(F)F
→ C=C(C)C(F)F.O=BO: ΔE = +113 ± 3 kJ/mol, barrier 278 ± 3 kJ/mol
→ C/C(=C\F)C(F)B(O)O: ΔE = +48 ± 3 kJ/mol, barrier 302 ± 3 kJ/mol  ([1,3] shift of a group)
→ C[C@@H](C(F)F)[C@@H]1OB1O: ΔE = +138 ± 3 kJ/mol, barrier 313 ± 3 kJ/mol
→ C[C@]1(F)[C@H](B(O)O)[C@@H]1F: ΔE = +59 ± 3 kJ/mol, barrier 319 ± 3 kJ/mol
→ C.OB(O)C#CC(F)F: ΔE = +145 ± 3 kJ/mol, barrier 469 ± 3 kJ/mol  (loss of methane)
# C=C(C)C(=C)C
→ CC1=C(C)CC1: ΔE = +32 ± 1 kJ/mol, barrier 190 ± 1 kJ/mol  (ring closure (ring of 4))
# C=C(C)CN
→ C[C@@H]1C[C@@H]1N: ΔE = +31 ± 2 kJ/mol, barrier 307 ± 2 kJ/mol
→ CC(C)=CN: ΔE = -20 ± 1 kJ/mol, barrier 309 ± 2 kJ/mol  ([1,3] hydrogen shift)
→ CC1(C)CN1: ΔE = +34 ± 1 kJ/mol, barrier 317 ± 1 kJ/mol
→ C=CC.C=N: ΔE = +101 ± 2 kJ/mol, barrier 339 ± 8 kJ/mol  (loss of propene)
→ CC1(N)CC1: ΔE = +21 ± 2 kJ/mol, barrier 378 ± 8 kJ/mol
→ C#CC.CN: ΔE = +157 ± 2 kJ/mol, barrier 446 ± 8 kJ/mol  (loss of methylamine)
→ C=C(C)C=N.[H][H]: ΔE = +109 ± 1 kJ/mol, barrier 448 ± 2 kJ/mol  (loss of hydrogen)